Computed reactions and barriers (gas phase, electronic energies; reactants and products apart; closed-shell steps only)

reactant: C/C=[N:1]\[C:2](=O)[SH:3]
product: CC=[NH:1].O=[C:2]=[S:3]
bonds: broken N1–C2, S3–H4; formed N1–H4
barrier: 28.3 ± 0.4 kcal/mol
reaction energy: -6.1 ± 0.4 kcal/mol

reactant: C/C=N\C(=[O:1])[SH:2]
product: C/C=N\C([OH:1])=[S:2]
bonds: broken S2–H3; formed O1–H3
barrier: 31.5 ± 0.4 kcal/mol
reaction energy: +3.1 ± 0.4 kcal/mol

reactant: SC(/N=C\[CH3:1])=[O:2]
product: S/C(=N/C=[CH2:1])[OH:2]
bonds: broken C1–H3; formed O2–H3
barrier: 35.0 ± 0.4 kcal/mol
reaction energy: +13.0 ± 0.4 kcal/mol

reactant: C/[CH:1]=N\[C:2](=O)[SH:3]
product: C[CH:1](N=[C:2]=O)[SH:3]
bonds: broken C2–S3; formed C1–S3
barrier: 39.6 ± 0.4 kcal/mol
reaction energy: -6.8 ± 0.4 kcal/mol

reactant: O=[C:2](/N=C\[CH3:1])[SH:3]
product: O=[C:2]=NC=[CH2:1].[SH2:3]
bonds: broken C1–H4, C2–S3; formed S3–H4
barrier: 45.4 ± 0.4 kcal/mol
reaction energy: +12.9 ± 0.4 kcal/mol


reactant: C(C=[CH2:3])=[CH2:2].CP(C)[CH2:1]F
product: CP(C)[CH:1](F)[CH2:2]/C=C\[CH3:3]
bonds: broken C1–H4; formed C1–C2, H4–C3
barrier: 53.0 ± 2.1 kcal/mol
reaction energy: -23.8 ± 0.6 kcal/mol

reactant: C(C=[CH2:3])=[CH2:2].CP(CF)[CH3:1]
product: CP(CF)[CH2:1][CH2:2]/C=C\[CH3:3]
bonds: broken C1–H4; formed C1–C2, H4–C3
barrier: 56.8 ± 2.1 kcal/mol
reaction energy: -19.8 ± 0.6 kcal/mol

reactant: C=C[CH:2]=[CH2:3].CP(CF)[CH3:1]
product: C=C[CH:2]([CH2:1]P(C)CF)[CH3:3]
bonds: broken C1–H4; formed C1–C2, H4–C3
barrier: 57.0 ± 2.1 kcal/mol
reaction energy: -18.9 ± 0.6 kcal/mol

reactant: C=C[CH:2]=[CH2:3].CP(CF)[CH3:1]
product: C=C[CH2:2][CH2:3][CH2:1]P(C)CF
bonds: broken C1–H4; formed C1–C3, H4–C2
barrier: 89.8 ± 0.7 kcal/mol
reaction energy: -17.5 ± 0.6 kcal/mol


reactant: CN1N2CS[CH2:1]N12.COC(C#[CH:2])=[O:3]
product: COC(=C=[CH:2][CH:1]1SCN2N(C)N21)[OH:3]
bonds: broken C1–H4; formed C1–C2, H4–O3
barrier: 65.5 ± 0.9 kcal/mol
reaction energy: -2.3 ± 0.9 kcal/mol

reactant: CN1N2CS[CH2:2][N:1]12.COC(=O)C#[CH:3]
product: COC([O-])=C=[CH:3][CH2:2]SC[N+]1=[N:1]N1C
bonds: broken N1–C2; formed C2–C3
barrier: 65.9 ± 2.3 kcal/mol
reaction energy: +35.0 ± 2.2 kcal/mol

reactant: C1SCN2N1N2[CH3:1].COC(C#[CH:2])=[O:3]
product: COC(=C=[CH:2][CH2:1]N1N2CSCN21)[OH:3]
bonds: broken C1–H4; formed C1–C2, H4–O3
barrier: 68.3 ± 1.0 kcal/mol
reaction energy: -0.5 ± 0.9 kcal/mol